Isomers, calculated energies in kJ/mol (electronic energies, gas phase; best shapes found; machine-learned potential, ±3 kJ/mol)

CC#CC(C#N)CN(C)C  0
C/C=C1\[C@@H](C#N)[C@@H]1N(C)C  4
CC#CC1(CN(C)C)C=N1  159

N=C1NC(=O)CC1C(F)F  0
N#CC(CC(N)=O)C(F)F  31
N=C1CC(C(F)F)C(=N)O1  74
N#CC(CC(=N)O)C(F)F  88
N#CC(/C=C(/N)O)C(F)F  128